Addition, calculated (gas phase, no zero-point energy; relative to separate molecules; closed-shell steps only; machine-learned potential)

(barrier, reaction energy; kcal/mol)
C#CCN=C=O.C=COC | C=COCC(=C)CN=C=O | 74.8 ± 2.1 | -39.1 ± 0.7
CS.O=C=NCC1CC1 | CSC(=O)NCC1CC1 | 31.9 ± 0.6 | -21.2 ± 0.6
C=CO.O=C=NCS | O=C=NCSCCO | 56.0 ± 2.1 | -19.4 ± 0.6
CO.CP(C)CN=C=O | CP(C)CNC(=O)CO | 87.5 ± 0.6 | -22.3 ± 0.6
C=C(C)C(N)N.O=C=CC1=CC1 | CC(COC#CC1=CC1)C(N)N | 49.5 ± 0.8 | 17.3 ± 0.8
C[Si](C)(C)CN=C=O.P | C[Si](C)(C)C/N=C/OP | 63.9 ± 0.6 | -6.4 ± 0.6